Loss of methanol, calculated barrier and reaction energy (gas phase, electronic energies; products apart; closed-shell steps only)

(barrier, reaction energy; kcal/mol)
COC(F)/C(C)=C(/C)CF | C=C(CF)/C(C)=C/F.CO | 86.7 ± 0.7 | 21.3 ± 0.7
COC(C=N)CN | CO.N=C=CCN | 87.9 ± 0.5 | 23.8 ± 0.5
C#CPNOC | C#CP=N.CO | 45.0 ± 0.4 | -18.9 ± 0.4
CC[C@](Cl)(C=O)[C@](O)(F)OC | CCC(Cl)(C=O)C(=O)F.CO | 45.4 ± 0.8 | 12.9 ± 0.8
C=C(CP)CC(=O)OC | C=C1CPC(=O)C1.CO | 62.3 ± 0.7 | 18.1 ± 0.6
COCCC(N)N=N | C=CC(N)N=N.CO | 73.0 ± 0.6 | 16.5 ± 0.6
CCCC(N)(OC)C(C)C | CCCC(=N)C(C)C.CO | 53.0 ± 0.7 | 13.6 ± 0.7
COC1CN1 | C1=NC1.CO | 65.2 ± 0.4 | 26.9 ± 0.3
COC(O)(O)C(C)(F)S | CC(F)(S)C(=O)O.CO | 40.9 ± 0.6 | 7.2 ± 0.6
CO/C(S)=N/C(N)Cl | CO.NC(Cl)N=C=S | 40.7 ± 0.6 | 14.3 ± 0.6
C#C[C@](C)(OC)[C@@H](Cl)CPN | C#CC(=C)C(Cl)CPN.CO | 71.3 ± 0.8 | 17.9 ± 0.8
C=C1C=NC(O)N(OC)C1=C | C=c1cnc(O)nc1=C.CO | 93.8 ± 0.8 | -32.6 ± 0.8